Loss of ethylene, calculated barrier (electronic energies, gas phase; closed-shell steps only; machine-learned potential)

barrier in kJ/mol
- CCN(S)C(=O)OC(C)C → C=C.CC(C)OC(=O)NS: 346 ± 3
- CC/C([SiH3])=C(/F)OC → C=C.CO/C(F)=C\[SiH3]: 328 ± 2
- CC/C(=C/CO)N(CC)CCl → C=C.CC/C(=C/CO)NCCl: 351 ± 3
- CC[C@H](C=S)[C@H](N)Cl → C=C.NC(Cl)/C=C/S: 208 ± 2
- CCC/C=N\C → C=C.C=CNC: 266 ± 2
- CCC(=C=C=CS)CC → C=C.CCC#C/C=C/S: 223 ± 3
- CCC1CC=C1S → C=C.SC1=CCC1: 246 ± 2
- CCO[C@H](C)[C@@](C)(Cl)Br → C=C.C[C@@H](O)[C@@](C)(Cl)Br: 300 ± 3
- C=C(OC)/C(CC)=N\[SiH3] → C=C.COC(C)=C=N[SiH3]: 286 ± 3
- CCNC=C=CC(C)O → C=C.CC(O)/C=C\C=N: 225 ± 3
- C=C1C[C@H](C)C[C@@H]1CC → C=C.CC1=CCC(C)C1: 248 ± 2
- CC/C(=N/C)c1ccncc1 → C=C.CN=C=C1C=CN=CC1: 354 ± 3